[1,3] hydrogen shift, calculated barrier and reaction energy (electronic energies, gas phase; closed-shell steps only)

(barrier, reaction energy; eV)
S=C1CCNN1 → SC1=NNCC1: 1.69 ± 0.02, 0.15 ± 0.02
C/C(=C\Br)NC(C)N → C/C(=C\Br)[N-]C(C)[NH3+]: 2.10 ± 0.02, 1.86 ± 0.02
NC1=CCN[C]1 → [NH-]C1=CC[NH+]=C1: 2.16 ± 0.02, 0.36 ± 0.02
CC(=N)CC=N → C/C(N)=C/C=N: 2.62 ± 0.02, -0.38 ± 0.02
CC(=O)/C=C(\[O-])C[SiH3] → CC(O)=C=C([O-])C[SiH3]: 2.87 ± 0.02, 1.79 ± 0.03
C=C(C#CS)NC → C=C(C=C=[SH+])[N-]C: 3.41 ± 0.09, 2.09 ± 0.09